Calculated relative energies of isomers, kcal/mol (electronic energies, gas phase; best shapes found)

isomer,energy
C#CCc1cc(OC)n[nH]1,0.0
C#CCc1cc(OC)[nH]n1,2.5 ± 0.7
C#CCC1=CC(OC)N=N1,34.8 ± 0.7

---

isomer,energy
O=C(O)C(O)CO,0.0
OC1COC1(O)O,23.3 ± 0.3
O=C(O)OC[CH-][OH2+],67.9 ± 0.3

---

isomer,energy
CC#Cc1cc[nH]n1,0.0
CC#CC1=CCN=N1,26.3 ± 0.6
C=C=C=C1C=CNN1,41.4 ± 0.6

---

isomer,energy
C=C1NCCC1CN,0.0
C/C=N/C(C)=C/CN,11.4 ± 0.6
C=CN/C(C)=C/CN,15.6 ± 0.6